Easiest reactions found, calculated (gas phase, no zero-point energy; reactants and products apart; closed-shell steps only; from a machine-learned potential)

Reactions of N=NC1SN1O.[O-]C1=CC[NH+]=C1

| product | reaction energy (eV) | barrier (eV) |
|---|---|---|
| [O-]C1=CNC[C@H]1/[NH+]=N/[C@H]1SN1O | -0.55 ± 0.09 | 0.23 ± 0.04 |


Reactions of O=C1CC(CCO)NCO1

| product | reaction energy (eV) | barrier (eV) |
|---|---|---|
| C=C(O)OC/N=C/CCO | 1.62 ± 0.03 | 2.75 ± 0.03 |
| C=C(O)OC/N=C\CCO | 1.73 ± 0.03 | 2.79 ± 0.03 |
| O=CCC(CCO)NC=O | 0.21 ± 0.03 | 3.01 ± 0.03 |
| C=C(O)OCN/C=C\CO | 1.70 ± 0.03 | 3.08 ± 0.03 |
| C=O.CC1CC(=O)OCN1 | 0.86 ± 0.03 | 4.28 ± 0.03 |


Reactions of CC(Br)C1=CC1.NN1C/C1=C\P

| product | reaction energy (eV) | barrier (eV) |
|---|---|---|
| C[C@H](Br)C1([C@@]2(C=P)CN2N)CC1 | -2.61 ± 0.04 | 0.56 ± 0.04 |


Reactions of C=CC(O)(CCC)OC

| product | reaction energy (eV) | barrier (eV) |
|---|---|---|
| C=CC(=O)CCC.CO | 0.38 ± 0.02 | 1.88 ± 0.02 |
| C/C=C(\O)CCC.C=O | 0.51 ± 0.02 | 2.08 ± 0.02 |
| C=C/C(=C\CC)OC.O | 0.63 ± 0.02 | 2.81 ± 0.02 |
| C=C=C(CCC)OC.O | 1.26 ± 0.02 | 3.10 ± 0.02 |
| C=C.CCCC(=O)OC | -0.10 ± 0.02 | 3.31 ± 0.02 |
| C=CC(=O)OC.CCC | -0.19 ± 0.02 | 3.43 ± 0.02 |


Reactions of COC1=C(CN)OC1

| product | reaction energy (eV) | barrier (eV) |
|---|---|---|
| C=C(OC)C(=O)CN | -1.50 ± 0.02 | 1.34 ± 0.02 |
| COC(=C=CN)CO | -0.37 ± 0.02 | 3.37 ± 0.03 |


Reactions of C=C=C(O)NNC(F)[SiH3]

| product | reaction energy (eV) | barrier (eV) |
|---|---|---|
| C=CC(=O)NNC(F)[SiH3] | -1.65 ± 0.03 | 1.52 ± 0.03 |
| C=CC(=N)O.N=C(F)[SiH3] | -1.81 ± 0.03 | 1.58 ± 0.03 |
| C=C/C(O)=N/NC(F)[SiH3] | -1.39 ± 0.03 | 1.94 ± 0.03 |
| C=C=C=NNC(F)[SiH3].O | 0.73 ± 0.03 | 3.15 ± 0.03 |


Reactions of C=C=NC1=NOCCC(=O)O1

| product | reaction energy (eV) | barrier (eV) |
|---|---|---|
| O=C1CCON2C[C]N=C2O1 | 1.41 ± 0.03 | 1.92 ± 0.03 |
| C=C1N=C=NOCCC(=O)O1 | 0.28 ± 0.03 | 1.99 ± 0.03 |
| C=C=NC(N=O)OC(=O)C=C | 0.83 ± 0.03 | 2.96 ± 0.03 |
| C=C=NC1=NOCC=C(O)O1 | 0.94 ± 0.03 | 3.19 ± 0.03 |


Reactions of C/C=C(/N=C/CO)N1CCC1

| product | reaction energy (eV) | barrier (eV) |
|---|---|---|
| C[C@H]1C(N2CCC2)=N[C@@H]1CO | -0.22 ± 0.03 | 1.37 ± 0.03 |
| C=C=N/C(=C/C)N1CCC1.O | 0.89 ± 0.03 | 3.72 ± 0.03 |
| C=N/C(=C/C)N1CCC1.C=O | 1.10 ± 0.03 | 4.69 ± 0.03 |